Calculated relative energies of isomers, kcal/mol (electronic energies, gas phase; best shapes found; from a machine-learned potential, ±0.5 kcal/mol)

O=C(F)CBC(O)CBr  0.0
CB[C@@H](O)[C@H](Br)C(=O)F  4.0
O[C@@H]1BC[C@@](O)(F)[C@H]1Br  5.3

---

C/C=C(\Cl)C(C)O  0.0
C=C[C@@H](Cl)[C@@H](C)O  2.4
C[C@@H]1O[C@H](C)[C@@H]1Cl  8.4

---

C=NC(C)CCBr  0.0
C=NCCCCBr  4.2
CNC/C=C\CBr  10.8
C[C@@H](Br)[C@@H]1CN1C  14.1
CN1CC1CCBr  16.0

---

C/C(=N/N)C(=O)C(=O)O  0.0
CC1=NNC(O)(O)C1=O  1.6
C/C(N=N)=C(/O)C(=O)O  7.7